Computed reactions and their energies (gas phase, electronic energies; machine-learned potential, ±0.6 kcal/mol)

Start: CC(=O)[C@]1(F)/C(=N/Cl)[C@@H]1O
1. C/C(O)=C(F)/C(C=O)=N/Cl; reaction energy -25 kcal/mol
2. CC(=O)/C(F)=C(/C=O)NCl; reaction energy -26 kcal/mol

Start: CN1C=NCC2(N)C=C12
1. CN1[C]C=C(N)CN=C1; reaction energy -14 kcal/mol  (ring opening)
2. CN1C=CC(=N)CN=C1; reaction energy -50 kcal/mol

Start: CO[C@]1(C(=O)O)C[C@H]1C
1. C=CCC(OC)=C(O)O; reaction energy 21 kcal/mol
2. CCCC1(OC)OC1=O; reaction energy 12 kcal/mol